Lowest calculated barriers found (electronic energies, gas phase; reactants and products apart; closed-shell steps only)

# CCC(C)(C)CCC(C)F

| product | reaction energy (kcal/mol) | barrier (kcal/mol) | kind |
|---|---|---|---|
| C=CCCC(C)(C)CC.F | 17.7 ± 0.7 | 61.0 ± 0.7 | loss of hydrogen fluoride |

* * *

# C=C/C(CC)=C(\CNC)OC

| product | reaction energy (kcal/mol) | barrier (kcal/mol) | kind |
|---|---|---|---|
| C=C[C@@H](CC)[C@@]1(OC)CN1C | 13.1 ± 0.8 | 72.4 ± 0.8 |  |
| C.C=C/C(CC)=C(\C=N)OC | 5.3 ± 0.8 | 88.3 ± 2.1 | loss of methane |

* * *

# C=C=C(O)CS.N=C/C(Br)=C/S

| product | reaction energy (kcal/mol) | barrier (kcal/mol) | kind |
|---|---|---|---|
| C=CC(=O)CS.N=C/C(Br)=C/S | -25.1 ± 0.8 | 15.4 ± 0.8 |  |
| C/C(=C(/O)CS)C(Br)(C=N)C=S | -33.1 ± 0.8 | 24.7 ± 0.8 | addition |
| C=C([C@@H](O)CS)[C@](Br)(C=N)C=S | -25.8 ± 0.8 | 33.8 ± 0.8 | addition |

* * *

# C=CCC.C=NC(O)F

| product | reaction energy (kcal/mol) | barrier (kcal/mol) | kind |
|---|---|---|---|
| C/C=C\CCNC(O)F | -22.4 ± 0.6 | 30.2 ± 0.6 | addition |
| CCC(C)C/N=C(/O)F | -34.4 ± 0.6 | 32.4 ± 0.6 | addition |
| CCC(CF)C/N=C/O | -27.2 ± 0.6 | 54.2 ± 0.6 |  |
| CC[C@@H]1CCN1[C@@H](O)F | -20.1 ± 0.6 | 58.4 ± 0.6 | [2+2] cycloaddition |

* * *

# C#CC(CCC)N(C)C

| product | reaction energy (kcal/mol) | barrier (kcal/mol) | kind |
|---|---|---|---|
| CCCC1[C-]=C[N+]1(C)C | 49.7 ± 0.6 | 57.5 ± 0.6 | ring closure (ring of 4) |
| C=C=CN(C)C.C=CC | 21.4 ± 0.6 | 60.7 ± 0.7 | loss of propene |
| C=C1[C@@H](CC)[C@@H]1N(C)C | 2.9 ± 0.6 | 86.2 ± 2.1 |  |

* * *

# C/C(O)=C(/C)F.NC/C=C\[SiH3]

| product | reaction energy (kcal/mol) | barrier (kcal/mol) | kind |
|---|---|---|---|
| CC(=O)[C@@](C)(F)[C@@H]([SiH3])CCN | -37.2 ± 0.8 | 24.5 ± 0.8 | addition |